Isomers, calculated energies in kJ/mol (electronic energies, gas phase; best shapes found; ±2 kJ/mol)

| isomer | energy |
|---|---|
| C[C@H]1C=NC[C@]1(C)C(F)F | 0 |
| CCC1(C(F)F)CC=NC1 | 4 |
| C[C@H]1[C@H]2C[C@]1(C(F)F)CN2 | 97 |
| C=C(C(F)F)C(C)/C=N\C | 111 |

| isomer | energy |
|---|---|
| N[C@@]12CCOC[C@@H]1S2 | 0 |
| N[C@]12C[C@H]1O[C@H](S)C2 | 59 |
| N[C@]12C[C@H]1OC[C@@H]2S | 72 |
| N[C@@H]1C[C@H]1OCC=S | 144 |
| N=C1CC1OCCS | 181 |
| NC1(C(S)CO)C=C1 | 195 |

| isomer | energy |
|---|---|
| CSSCC(=O)CO | 0 |
| OCC1CSSCO1 | 17 |
| O/C=C/CSSCO | 51 |
| OC/C=C\SSCO | 63 |
| OCC(C=S)OCS | 127 |
| C=C(CO)OC[SH]=S | 191 |

| isomer | energy |
|---|---|
| NC1=CCNCO1 | 0 |
| N=C=CCNCO | 103 |
| NC#CCNCO | 147 |
| N[C]C1CNCO1 | 162 |

| isomer | energy |
|---|---|
| C=C(CN)C(CF)OC | 0 |
| CO[C@H](CF)[C@@]1(C)CN1 | 31 |
| CO[C@H](CF)[C@]1(C)CN1 | 32 |

| isomer | energy |
|---|---|
| C[C@H]1CN[C@@H](F)NCO1 | 0 |
| CCC(N)OC/N=C\F | 27 |
| CC(CN)OC/N=C\F | 49 |

| isomer | energy |
|---|---|
| C[C@H](S)[C@@]1(C)CN(C)NC1=N | 0 |
| C[C@H](S)[C@](C)(C#N)CN(C)N | 25 |
| C[C@@H]1SC(=N)[C@]1(C)CN(C)N | 52 |
| C[C@@H]1SN[C][C@]1(C)CN(C)N | 200 |

| isomer | energy |
|---|---|
| C=C(C/C=C(/N)C=O)OC | 0 |
| C=CC(=N)COC(=C)OC | 74 |
| C=C/C(N)=C\OC(=C)OC | 80 |
| C=C(OC)O[C@H]1C(=N)[C@@H]1C | 168 |

| isomer | energy |
|---|---|
| C=C(C)[C@@H]1CC[C@@H](C2CCC2)C1=O | 0 |
| CCC/C=C1\CCC(C2CC2)C1=O | 1 |
| O=C1[C@H](C2CCC2)CC[C@H]1C1CC1 | 35 |

| isomer | energy |
|---|---|
| CC[C@H]1CC[C@H](C2CCC2)C1=O | 0 |
| CCC1CCC(C2CCC2)=C1O | 44 |
| CC/C=C/CC(C=O)C1CCC1 | 101 |